Calculated reactions, lowest barriers found (gas phase, electronic energies; products apart; closed-shell steps only)

Start: C=C1COCPC1(C)O

| product | barrier (kJ/mol) | reaction energy (kJ/mol) |
|---|---|---|
| C=C1COCP=C1C.O | 235 ± 3 | 25 ± 3 |
| C=PC(C)(O)C(=C)CO | 235 ± 3 | 50 ± 3 |
| C[C@]1(O)P2COC[C@]21C | 254 ± 9 | -12 ± 3 |
| C=C1COCPC1=C.O | 291 ± 3 | 48 ± 3 |
| C=C(O)C(=C)COCP | 362 ± 3 | 71 ± 3 |
| C=CCOCPC(C)=O | 371 ± 3 | 36 ± 3 |
| C.C=C1COCPC1=O | 389 ± 3 | 48 ± 3 |

---

Start: O=C(O)/C=C/C(O)C(F)F

| product | barrier (kJ/mol) | reaction energy (kJ/mol) |
|---|---|---|
| OC(O)=C[C@@H]1O[C@@H]1C(F)F | 251 ± 3 | 146 ± 3 |
| O=C1O[C@@H]1C[C@@H](O)C(F)F | 324 ± 3 | 113 ± 3 |
| OC(O)=C/C=C(/O)C(F)F | 336 ± 3 | 91 ± 3 |
| O.O=C=C=CC(O)C(F)F | 369 ± 3 | 220 ± 3 |
| OC(O)=C/C=C(\O)C(F)F | 400 ± 3 | 75 ± 3 |
| C=CC(=O)O.O=CC(F)F | 413 ± 3 | 94 ± 3 |
| FCF.O=C/C=C/C(=O)O | 435 ± 3 | 72 ± 3 |

---

Start: C=CC(=C)C(C)(O)[SiH2]F

| product | barrier (kJ/mol) | reaction energy (kJ/mol) |
|---|---|---|
| CC(O)([SiH2]F)C1=CCC1 | 176 ± 3 | 24 ± 3 |
| C=C1CCOC1(C)[SiH2]F | 299 ± 3 | -45 ± 3 |
| C.C=CC(=C)C(=O)[SiH2]F | 360 ± 3 | 49 ± 3 |

---

Start: O=C/C=C/C(O)C=O

| product | barrier (kJ/mol) | reaction energy (kJ/mol) |
|---|---|---|
| O=C/C=C/[C@@H]1O[C@@H]1O | 248 ± 1 | 58 ± 1 |
| O=C/C=C/C=O.[C-]#[O+].[H][H] | 273 ± 2 | 104 ± 1 |
| O=C/C=C/C(O)=C\O | 278 ± 1 | 12 ± 1 |
| O=CC(O)C=C=CO | 292 ± 2 | 98 ± 1 |
| O=C/C=C\C(O)=C\O | 336 ± 3 | -28 ± 1 |

---

Start: C/C(N)=C(\C)CNP

| product | barrier (kJ/mol) | reaction energy (kJ/mol) |
|---|---|---|
| C=C(C)C(C)=N.NP | 171 ± 2 | 50 ± 2 |
| C=C([NH3+])[C-](C)CNP | 321 ± 2 | 238 ± 2 |
| C[C@@H](N)[C@]1(C)CN1P | 338 ± 2 | 64 ± 2 |

---

Start: C=CC1(C)CNNC1(O)O

| product | barrier (kJ/mol) | reaction energy (kJ/mol) |
|---|---|---|
| C=CC(C)(CNN)C(=O)O | 146 ± 3 | -13 ± 3 |
| C/C=C(\C)CNNC(=O)O | 160 ± 3 | -70 ± 3 |
| C=CC1(C)CNNC1=O.O | 190 ± 3 | -8 ± 3 |
| C=CC1(C)CNN=C1O.O | 222 ± 3 | 27 ± 3 |
| C=CC(C)CNNC(=O)O | 315 ± 3 | -57 ± 3 |
| C[C@@H]1[C@H]2NNC(O)(O)[C@@]12C | 315 ± 9 | 13 ± 3 |
| C[C@@H]1N2C[C@@]1(C)C(O)(O)N2 | 379 ± 3 | 55 ± 3 |